Computed reactions, easiest found (gas phase, electronic energies; relative to separate molecules; ±0.6 kcal/mol)

reaction, barrier, reaction energy (kcal/mol)
Br.OB(O)C1C=CCC1 >> OB(O)[C@@H]1CCC[C@H]1Br  26.5  -19.5
Br.OB(O)C1C=CCC1 >> OB(O)[C@@H]1CC[C@@H](Br)C1  34.7  -18.1